Isomers by computed energy, kJ/mol (gas phase, no zero-point energy; best shapes found; machine-learned potential, ±2 kJ/mol)

CC(=O)c1ccc[nH]1  0
O=CCc1ccc[nH]1  54
O=C/C=C1\CC=CN1  105
OC/C=C1/C=CC=N1  131
c1c[nH]c(C2CO2)c1  146
C1=CC(C2CO2)=NC1  203
C1=C[C@H]([C@@H]2CO2)N=C1  218
C1=CC2NC1=CCO2  351

C=C(Cl)/C(=C\C)CO  0
CC1=C(C(C)Cl)CO1  26
C=C=C(CO)C(C)Cl  46
CC(Cl)C1=C(CO)C1  118